Calculated reactions, lowest barriers found (electronic energies, gas phase; products apart; closed-shell steps only)

Reactant: S[C@]12C[C@H]1NS2
Product: SC1C=CNS1
Reaction energy: -30.2 ± 0.4 kcal/mol
Barrier: 44.0 ± 2.1 kcal/mol

Reactant: S[C@]12C[C@H]1NS2
Product: S=C1CC1NS
Reaction energy: 4.5 ± 0.4 kcal/mol
Barrier: 46.3 ± 0.4 kcal/mol

Reactant: S[C@]12C[C@H]1NS2
Product: S=CC/C=[NH+]\[S-]
Reaction energy: -15.0 ± 0.4 kcal/mol
Barrier: 46.8 ± 2.1 kcal/mol

Reactant: S[C@]12C[C@H]1NS2
Product: CC1NSC1=S
Reaction energy: -26.5 ± 0.4 kcal/mol
Barrier: 58.1 ± 0.4 kcal/mol


Reactant: C[C@H]1CC[C@H]2CC[C@@H]1S2
Product: C[C@H]1CCC=CC[C@@H]1S
Reaction energy: 20.4 ± 0.6 kcal/mol
Barrier: 78.7 ± 2.1 kcal/mol

Reactant: C[C@H]1CC[C@H]2CC[C@@H]1S2
Product: C[C@@H]1C=CC[C@@H](S)CC1
Reaction energy: 19.1 ± 0.6 kcal/mol
Barrier: 79.2 ± 2.1 kcal/mol


Reactant: CC(CON)C(C)(C)Cl
Product: C=C(C)C(C)CON.Cl
Reaction energy: 20.2 ± 0.6 kcal/mol
Barrier: 48.2 ± 0.6 kcal/mol

Reactant: CC(CON)C(C)(C)Cl
Product: CC(C)=C(C)CON.Cl
Reaction energy: 20.1 ± 0.6 kcal/mol
Barrier: 53.2 ± 0.6 kcal/mol